Calculated reactions, lowest barriers found (electronic energies, gas phase; products apart; ±0.6 kcal/mol)

C=CC(OC=N)SC
* CS/C=C/CNC=O, barrier 34.5 kcal/mol, energy change -16.8 kcal/mol  ([3,3] sigmatropic shift)
* C/C=C/OC=N.C=S, barrier 44.5 kcal/mol, energy change +24.6 kcal/mol
* C/C=C\SC.N=C=O, barrier 49.7 kcal/mol, energy change -11.6 kcal/mol  (loss of isocyanic acid)
* C#N.C=CC=O.CS, barrier 51.1 kcal/mol, energy change +22.6 kcal/mol
* C=C=CSC.NC=O, barrier 57.3 kcal/mol, energy change +12.5 kcal/mol
* C=CC(O)SC.[C-]#[NH+], barrier 73.6 kcal/mol, energy change +25.5 kcal/mol
* CS[C@H]1OC=N[C@@H]1C, barrier 76.2 kcal/mol, energy change -18.8 kcal/mol